Computed reactions and their energies (electronic energies, gas phase; reactants and products apart; from a machine-learned potential, ±0.6 kcal/mol)

product, reaction energy (kcal/mol)

From C=CO[C@@H](C(N)=O)[C@H](C)S
C=CO[C@@H](C(=N)O)[C@H](C)S	9.9  ([1,3] hydrogen shift)
C[C@H](S)[C@H]1O[C@@H](C)NC1=O	-18.0
C[C@H]1OC(=N)[C@@H]([C@H](C)S)O1	-3.8


From BrOC1=C2CC21.CC#CCCF
FCCC#CCC1CC=C1OBr	-72.7


From C/C=C1/CCSNOC1
C=C1CCS[NH+]([O-])C1C	11.8  ([2,3] sigmatropic shift)
C=C(CC)CCSN=O	0.7
CCC12CCSN1OC2	-3.1
C=C/C(=C/C)CONS	16.9
C/C=C(\C=[NH+]/O)CC[S-]	43.2


From C[C@@H](O)[C@]1(S)CCO1
CC(O)C(=S)CCO	-10.6
C=C(S)C(C)O.C=O	13.0  (retro-[2+2] cycloaddition)
C/C(O)=C1\CCO1.S	19.1  (loss of hydrogen sulfide)
C=C.CC(O)C(=O)S	-0.7  (retro-[2+2] cycloaddition)
C=CC1(S)CCO1.O	16.2  (loss of water)


From C=C=C(C)/C(CCC)=N\N
C=C/C(C)=C(/CCC)N=N	-10.2  ([1,5] hydrogen shift)
CCCC1=N[NH2+]C[C-]=C1C	33.9  (ring closure (ring of 6))


From COP.O=C1CP1Br
COPC(=O)CPBr	-37.1
COPOC1CP1Br	-43.2  (addition)